Partners for CCC(=O)F: lowest computed barriers found (electronic energies, gas phase; reactants and products apart; closed-shell steps only; machine-learned potential)

barrier and reaction energy in kcal/mol
phenol → CCC(=O)Oc1ccccc1.F   30 ± 1   -2 ± 1
furan → CC[C@]1(F)O[C@H]2C=C[C@@H]1O2   33 ± 1   15 ± 1
boron trifluoride → CCC(F)(F)OB(F)F   21 ± 1   2 ± 1
ozone → CC(OOO)C(=O)F   27 ± 2   -42 ± 1
trimethylamine → CCC(F)(OC)N(C)C   70 ± 1   1 ± 1